Ring closure (ring of 4): 6 computed examples (gas phase, electronic energies; closed-shell steps only; ±0.6 kcal/mol)

reaction energy in kcal/mol
- C=CC(=S)C(=O)OC → COC(=O)C1=CCS1: 0.0
- C=NC(=C=CC)CF → C/C=C1\CN=C1CF: -10.8
- C=C=C(Br)C(=C)C(=C)C → C=C(C)C1=C(Br)C(=C)C1: -13.3
- S=C1OCC2SC=C12 → C1OC2=C3[C@H](S2)S[C@H]13: 30.8
- C=C/C=C(\N)C(F)OC(C)C → CC(C)O[C@H](F)[C@@]1(N)C=CC1: 13.2
- N=C=C1N=CCCC1O → N=C1C2=N[C@H]1CC[C@H]2O: 40.0